Retro-[2+2] cycloaddition, calculated (gas phase, no zero-point energy; products apart; closed-shell steps only; from a machine-learned potential)

reaction energy, barrier in kJ/mol
CC1=NC2CCN2[SiH2]1>>C=C.CC1=NC=N[SiH2]1  +68 ± 2  299 ± 2
C=C(C)[C@@]1(OC)NC[C@H]1C>>C=C(C)C(=N)OC.C=CC  +8 ± 3  233 ± 9
CC(C)C1(C)CCN1C>>C=C(C)C(C)C.C=NC  +64 ± 3  255 ± 9
CC1CC(C)(C)N1C>>C/C=N\C.C=C(C)C  +70 ± 2  281 ± 9
CC#CC1(CC)CC(=N)O1>>C=C(C#CC)CC.N=C=O  -19 ± 3  185 ± 3
CSC1(C)CCP1>>C=C.CSC(C)=P  +122 ± 2  272 ± 9